Isomers, calculated energies in kcal/mol (gas phase, electronic energies; best shapes found; from a machine-learned potential, ±0.3 kcal/mol)

CC(=O)/C=C(\C)O  0.0
CC1=CC(O)CO1  8.9
CC(=O)[C@H]1C[C@H]1O  13.4
CO/C(C)=C\C=O  19.6
C=C(C)OCC=O  21.2
C[C@H]1OC[C@@H]2O[C@H]12  27.2